Calculated reactions (gas phase, no zero-point energy; from a machine-learned potential, ±3 kJ/mol)

Start: C=C[C@H](C=O)C[C@@H]([SiH3])C=C

| product | barrier (kJ/mol) |
|---|---|
| C=CC1=CO[C@@H](C)[C@H]([SiH3])C1 | 170 |
| C=C[C@H]1C[C@@H](C=O)[C@H](C)[SiH2]1 | 240 |
| C=CC([SiH3])CC1=CCOC1 | 272 |